Easiest reactions found, calculated (gas phase, electronic energies; products apart; closed-shell steps only; from a machine-learned potential)

From C/N=C\C1(F)NC(C)=C1F

| product | barrier (kJ/mol) | reaction energy (kJ/mol) | kind |
|---|---|---|---|
| C/N=C\C(F)=C(\F)C(C)=N | 132 ± 3 | -62 ± 3 | ring opening |
| C=N/C=C(\F)N/C(C)=C/F | 259 ± 3 | -32 ± 3 |  |
| CN[C@H]1[C@@]2(F)C(C)=N[C@@]12F | 268 ± 3 | +88 ± 3 |  |


From CC1=C(C#N)C(F)COC1

| product | barrier (kJ/mol) | reaction energy (kJ/mol) | kind |
|---|---|---|---|
| C=C(C)/C(C#N)=C/F.C=O | 249 ± 3 | +139 ± 3 | retro-[4+2] cycloaddition |
| CC1(F)COCC=C1C#N | 250 ± 3 | +1 ± 3 | [1,3] shift of a group |
| [C-]#[N+]C1=C(C)COCC1F | 251 ± 3 | +95 ± 3 | [1,2] shift of a group |
| CC1=COCC=C1C#N.F | 266 ± 3 | +48 ± 3 | loss of hydrogen fluoride |
| C=C1COCC(F)C1=C=N | 275 ± 3 | +122 ± 3 | [1,5] hydrogen shift |
| C=C1COCC=C1C#N.F | 291 ± 3 | +54 ± 3 | loss of hydrogen fluoride |
| C=C(C)[C@H](C#N)[C@@H](F)C=O | 329 ± 3 | +39 ± 3 |  |
| C=C(F)/C(C#N)=C(/C)CO | 391 ± 9 | +54 ± 3 |  |


From CCC(=C=N)C(=N)O

| product | barrier (kJ/mol) | reaction energy (kJ/mol) | kind |
|---|---|---|---|
| CCC(=C=N)C(N)=O | 142 ± 2 | -52 ± 2 | [1,3] hydrogen shift |
| CC/C(C#N)=C(/N)O | 144 ± 2 | -77 ± 2 | [1,5] hydrogen shift |
| CCC#CN.N=C=O | 202 ± 2 | +81 ± 2 | loss of isocyanic acid |
| CC[C-](C#N)C(=N)[OH2+] | 208 ± 2 | +159 ± 2 | [1,5] hydrogen shift |
| CCC1C(=N)NC1=O | 253 ± 2 | -77 ± 2 |  |
| CCC1(C(=N)O)C=N1 | 266 ± 2 | +77 ± 2 |  |
| CCC(=C=N)C#N.O | 284 ± 2 | +47 ± 2 | loss of water |


From C=C1C(C)=C(C=O)C1S

| product | barrier (kJ/mol) | reaction energy (kJ/mol) | kind |
|---|---|---|---|
| C=C=C(C)/C(C=O)=C/S | 152 ± 3 | +36 ± 3 | ring opening |
| C=C=C(C)/C(C=O)=C\S | 199 ± 3 | +22 ± 3 | ring opening |
| CC1=C(C)[C@]2(C=O)S[C@H]12 | 205 ± 3 | +31 ± 3 |  |
| CC1=C(CS)C=C1C=O | 283 ± 9 | +133 ± 3 | [1,5] shift of a group |
| CC1=C(C)C(C=O)=C1S | 364 ± 3 | +92 ± 3 | [1,5] hydrogen shift |


From CC(N)(N)C(N)C1=C(N)N1

| product | barrier (kJ/mol) | reaction energy (kJ/mol) | kind |
|---|---|---|---|
| CC(N)(N)C(N)C(=N)[C]N | 72 ± 3 | -85 ± 3 | ring opening |
| CC(N)(N)C([NH3+])C1=C([NH-])N1 | 92 ± 3 | +68 ± 3 | [1,5] hydrogen shift |
| CC(=N)C(N)C1=C(N)N1.N | 244 ± 3 | +68 ± 3 | loss of ammonia |
| CC(N)(N)C(N)=C=C(N)N | 286 ± 3 | -160 ± 3 |  |


From C#CN1CCCCC1N

| product | barrier (kJ/mol) | reaction energy (kJ/mol) | kind |
|---|---|---|---|
| C=C=NCCCCC=N | 162 ± 3 | +10 ± 3 |  |
| C=C=NCCC/C=C\N | 253 ± 3 | +11 ± 3 |  |
| C#CNCCCCC=N | 268 ± 3 | +76 ± 3 |  |